Loss of chloride, calculated (gas phase, electronic energies; relative to the pair in contact; products in contact; ±3 kJ/mol)

(barrier, reaction energy; kJ/mol)
C[S-].S=C=NCCCl>>C=CN=C=S.CS.[Cl-]  85  -65
S=C=NCCCl.[C-]#N>>C#N.C=CN=C=S.[Cl-]  92  -72
C=[N+]([O-])[O-].C[Si](C)(C)CCCl>>C=C[Si](C)(C)C.C=[N+]([O-])O.[Cl-]  97  23
C=[N+]([O-])[O-].C[Si](C)(C)CCCl>>C=C[Si](C)(C)C.C[N+](=O)[O-].[Cl-]  122  -58
C=[N+]([O-])[O-].C[Si](C)(C)CCCl>>C=C.C[Si](C)(C)C[N+](=O)[O-].[Cl-]  126  -72
C=[N+]([O-])[O-].C[Si](C)(C)CCCl>>C=C.C=[N+]([O-])O[Si](C)(C)C.[Cl-]  130  -75